Computed reactions, easiest found (gas phase, no zero-point energy; reactants and products apart; machine-learned potential)

Reactions of C=CC(O)(CC(C)C)NC

| product | reaction energy (kcal/mol) | barrier (kcal/mol) | kind |
|---|---|---|---|
| C=CC(=O)CC(C)C.CN | +6 ± 1 | 39 ± 1 | loss of methylamine |
| C/C=C(/O)NC.C=C(C)C | +16 ± 1 | 57 ± 1 |  |
| C=C.CNC(=O)CC(C)C | -6 ± 1 | 72 ± 1 | loss of ethylene |

* * *

Reactions of C=N/C(C)=C(\C)N[SiH3]

| product | reaction energy (kcal/mol) | barrier (kcal/mol) | kind |
|---|---|---|---|
| CC1=NCC1(C)N[SiH3] | +1 ± 1 | 32 ± 1 | ring closure (ring of 4) |
| C=C(N[SiH3])/C(C)=N\C | -2 ± 1 | 34 ± 1 | [1,5] hydrogen shift |
| C=[NH+][C-](C)C(=C)N[SiH3] | +21 ± 1 | 37 ± 1 | [1,4] hydrogen shift |
| C/N=C(/C)C1(C)N[SiH2]1 | +15 ± 1 | 55 ± 1 |  |
| C=C([N-]C)/C(C)=[NH+]/[SiH3] | +35 ± 2 | 58 ± 1 | [1,4] hydrogen shift |
| C=NC(C)/C(C)=N/[SiH3] | +1 ± 1 | 65 ± 1 | [1,3] hydrogen shift |

* * *

Reactions of BrC1=NC=NC1

| product | reaction energy (kcal/mol) | barrier (kcal/mol) | kind |
|---|---|---|---|
| BrC1C=NC=N1 | +4 ± 1 | 32 ± 1 | [1,5] hydrogen shift |
| Brc1c[nH]cn1 | -14 ± 1 | 38 ± 1 | [1,5] hydrogen shift |
| [C-]#[N+]CC(=N)Br | +20 ± 1 | 68 ± 1 |  |

* * *

Reactions of C=C1BC1O.CC(N)=C=CO

| product | reaction energy (kcal/mol) | barrier (kcal/mol) | kind |
|---|---|---|---|
| C/C(N)=C(/C=O)C[C@@H]1B[C@H]1O | -63 ± 1 | 4 ± 1 | addition |